Loss of ethylene, calculated (electronic energies, gas phase; products apart; closed-shell steps only; machine-learned potential)

(reaction energy, barrier; eV)
C=C(OC=C(C)C)OCC>>C=C.CC(=O)OC=C(C)C  -0.41 ± 0.02  1.83 ± 0.02
C=C(CCO)C(=O)OCC>>C=C.C=C(CCO)C(=O)O  +0.79 ± 0.02  2.33 ± 0.02
C#C[C@@](S)(CC)[C@H](F)C(C)C>>C=C.C=C=C(S)C(F)C(C)C  +0.96 ± 0.03  2.45 ± 0.03
C=C(C)C(N)(Cl)CC>>C=C.CC(C)=C(N)Cl  +1.26 ± 0.02  2.71 ± 0.02
CCSC(C)(N)CCO>>C=C.CC(N)(S)CCO  +1.01 ± 0.03  3.31 ± 0.09
CCSC(C)NC>>C=C.CNC(C)S  +1.09 ± 0.02  3.38 ± 0.02